Calculated relative energies of isomers, eV (gas phase, electronic energies; best shapes found; ±0.02 eV)

| isomer | energy |
|---|---|
| C=C=C/C=N/SC | 0.00 |
| C#C/C=C\NSC | 0.17 |
| C=C1C=CN1SC | 0.45 |
| C=C=C=CNSC | 0.68 |

| isomer | energy |
|---|---|
| C=C(C)C1(C)CCNNC1=N | 0.00 |
| CC(C)=C(C)C1CNNC1=N | 0.03 |
| C=C(C)[C@@]1(C)[C@@H]2CNN[C@@]21N | 0.92 |

| isomer | energy |
|---|---|
| C/C=C1/CSC(=O)N1 | 0.00 |
| C/C=C1/CSC(O)=N1 | 0.53 |
| C/C=C(/CS)N=C=O | 0.61 |
| CCC1(N=C=O)CS1 | 0.67 |
| OC1=NC(CS)=CC1 | 0.68 |
| CC1C(=O)N=C1CS | 1.39 |
| C=C/C(CS)=N\C=O | 1.47 |

| isomer | energy |
|---|---|
| C[C@@]12CN=C[C@@H]1S2 | 0.00 |
| C=C1CNC=CS1 | 0.25 |
| C=C1CC(C=N)S1 | 0.67 |
| C=C1[CH-][NH+]=CCS1 | 1.14 |
| C=CC/N=C\C=S | 1.23 |
| C=C1CN=C[CH-][SH+]1 | 2.46 |
| CC1=[S+][C-]=CNC1 | 2.52 |